Addition, calculated reaction energy and barrier (gas phase, electronic energies; relative to separate molecules; closed-shell steps only)

(reaction energy, barrier; kcal/mol)
COc1ccc(CC=C=O)cc1.NO → COc1ccc(CCC(=O)ON)cc1: -40 ± 1, 38 ± 1
BO.CC(=O)C(C)=C=O → CC(=O)/C(C)=C\OBO: -51 ± 1, 17 ± 1
C#N.COC(C)=C=O → C=C(OC)C(=O)C=N: -24 ± 1, 29 ± 1
F.O=C=CCO → OC/C=C(\O)F: -10 ± 1, 41 ± 1
COCC=C=O.CS → COC/C=C(\O)SC: -19 ± 1, 30 ± 1
BO.COc1ccc(CC=C=O)cc1 → COc1ccc(C/C=C/OBO)cc1: -55 ± 1, 15 ± 1
CC([SiH3])=C=O.S → C/C([SiH3])=C(/O)S: -8 ± 1, 41 ± 1
CC=C=O.CCO → CC(C=O)CCO: -24 ± 1, 58 ± 1
CC(=O)C(O)F.CCCC1=NN1 → CCCC1=NN1[C@@](C)(O)[C@H](O)F: -19 ± 1, 13 ± 1
CC(=C=O)OC(F)(F)F.[SiH4] → CC(OC(F)(F)F)C(=O)[SiH3]: -37 ± 1, 56 ± 1
C=CCC(C)=C=O.NO → CC(=C=O)CC(C)NO: -23 ± 1, 50 ± 1
C=P.O=C=CCS → C=PC(=O)CCS: -29 ± 1, 37 ± 1
C=CO.CC#CCC=C=O → CC#CCCC(=O)CC=O: -38 ± 1, 24 ± 1
CC(=C=O)c1cccs1.CC(=O)O → C/C(C(=O)CC(=O)O)=C1/CC=CS1: -11 ± 1, 54 ± 1
NCC=C=O.O=[O+][O-] → O=C=CCNOOO: -18 ± 1, 21 ± 2